[R]CCBr with hydroxide (loss of bromide): computed barriers for 6 substituents R (electronic energies, gas phase; relative to the pair in contact; products in contact; lowest routes found; machine-learned potential)

R = 4-methoxyphenyl: COc1ccc(CCBr)cc1.[OH-] → C=Cc1ccc(OC)cc1.O.[Br-]

barrier, reaction energy (kcal/mol)
methylthio: 3.0 ± 0.4, -47.0 ± 0.5
phenoxy: 3.5 ± 0.8, -36.4 ± 0.8
dimethylamino: 4.2 ± 0.5, -48.3 ± 0.5
4-methoxyphenyl: 5.0 ± 0.9, -41.0 ± 0.8
ethynyl: 5.6 ± 0.4, -47.7 ± 0.5
methoxy: 5.9 ± 0.4, -50.2 ± 0.5